Lowest calculated barriers found (electronic energies, gas phase; reactants and products apart)

**C#C/C(N)=C/C.C=C(Cl)OO**

| product | barrier (kcal/mol) | reaction energy (kcal/mol) | kind |
|---|---|---|---|
| C#CC(=N)C(C)CC(=O)Cl.O | 4.9 ± 2.1 | -95.2 ± 0.8 |  |
| C[C@@H]1C[C@@](Cl)(OO)C=C=C1N | 26.4 ± 0.8 | -29.1 ± 0.8 | [4+2] cycloaddition |